Loss of carbon monoxide, calculated barrier and reaction energy (gas phase, electronic energies; products apart; closed-shell steps only; machine-learned potential, ±0.6 kcal/mol)

(barrier, reaction energy; kcal/mol)
O=CC1(S)OCC1=S → OCC1=C(S)S1.[C-]#[O+]: 50.2, 17.8
C[SiH]1CCCCC1=O → C[SiH]1CCCC1.[C-]#[O+]: 52.2, 1.6
C=CC(Cl)=[N+]=C=C[O-] → [C-]#[N+]C(Cl)C=C.[C-]#[O+]: 26.7, -22.1
NC1(Br)CCOC1=O → N=C(Br)CCO.[C-]#[O+]: 76.9, 24.1
C/C=N\C(F)=C=O → C=C/N=C/F.[C-]#[O+]: 52.6, -17.1